Computed reactions, easiest found (gas phase, electronic energies; relative to separate molecules; products apart, ions in contact; closed-shell steps only; from a machine-learned potential)

Reactant: C[C@]1(C[SiH3])C=C[C@H](F)C1
Product: CC1(C[SiH3])C=CC=C1.F
Barrier: 2.42 ± 0.03 eV
Reaction energy: 0.49 ± 0.03 eV

Reactant: C[C@]1(C[SiH3])C=C[C@H](F)C1
Product: C[C@]12C[SiH2][C@H](C1)[C@H](F)C2
Barrier: 2.77 ± 0.03 eV
Reaction energy: -0.90 ± 0.03 eV

Reactant: C[C@]1(C[SiH3])C=C[C@H](F)C1
Product: C[C@]12C[SiH2][C@H]1C[C@H](F)C2
Barrier: 2.86 ± 0.03 eV
Reaction energy: -0.27 ± 0.03 eV

Reactant: C[C@]1(C[SiH3])C=C[C@H](F)C1
Product: CC1=CC=C(F)C1.C[SiH3]
Barrier: 3.21 ± 0.09 eV
Reaction energy: 0.76 ± 0.03 eV

Reactant: C[C@]1(C[SiH3])C=C[C@H](F)C1
Product: CC1=CC(F)C=C1.C[SiH3]
Barrier: 4.58 ± 0.03 eV
Reaction energy: 0.91 ± 0.03 eV

Reactant: CN1CC(=O)CC1F
Product: CN1C=CC(=O)C1.F
Barrier: 1.58 ± 0.02 eV
Reaction energy: 0.43 ± 0.02 eV

Reactant: CN1CC(=O)CC1F
Product: C=C(F)N(C)CC=O
Barrier: 3.23 ± 0.03 eV
Reaction energy: 1.12 ± 0.02 eV

Reactant: CN1CC(=O)CC1F
Product: CN1C=C(O)CC1F
Barrier: 3.61 ± 0.02 eV
Reaction energy: 0.63 ± 0.02 eV

Reactant: CN1CC(=O)CC1F
Product: OC12CC(F)N(C1)C2
Barrier: 4.48 ± 0.02 eV
Reaction energy: 1.31 ± 0.02 eV

Reactant: CC(=N)C12O[S+]1[C-]2C.CCC#CON
Product: CCC1=C(ON)[S+]1/C(C)=C(\[O-])C(C)=N
Barrier: 0.11 ± 0.04 eV
Reaction energy: -0.63 ± 0.05 eV

Reactant: CC(=N)C12O[S+]1[C-]2C.CCC#CON
Product: C/C(N)=C1\OSC1(C)CCC#CON
Barrier: 2.25 ± 0.04 eV
Reaction energy: -0.51 ± 0.04 eV

Reactant: CN[C@H]1COC[C@H]1C=S
Product: C[NH+]1C([S-])C2COCC21
Barrier: 0.61 ± 0.03 eV
Reaction energy: 0.58 ± 0.03 eV

Reactant: CN[C@H]1COC[C@H]1C=S
Product: C=S.CNC1C=COC1
Barrier: 2.17 ± 0.03 eV
Reaction energy: 1.05 ± 0.03 eV

Reactant: CN[C@H]1COC[C@H]1C=S
Product: CNC1COC/C1=C/S
Barrier: 2.59 ± 0.03 eV
Reaction energy: -0.03 ± 0.03 eV

Reactant: CN[C@H]1COC[C@H]1C=S
Product: S[C@@H]1CN[C@H]2COC[C@@H]12
Barrier: 2.68 ± 0.03 eV
Reaction energy: -0.84 ± 0.03 eV

Reactant: CN[C@H]1COC[C@H]1C=S
Product: C=C(NC)C(C=S)CO
Barrier: 3.67 ± 0.03 eV
Reaction energy: 0.03 ± 0.03 eV

Reactant: C=C1CCOC1N
Product: C=C(C=N)CCO
Barrier: 2.54 ± 0.02 eV
Reaction energy: 0.19 ± 0.02 eV

Reactant: C=C1CCOC1N
Product: C/C(=C/N)CC=O
Barrier: 2.96 ± 0.02 eV
Reaction energy: -0.13 ± 0.02 eV

Reactant: C=C1CCOC1N
Product: C/C(=C\N)CC=O
Barrier: 3.09 ± 0.02 eV
Reaction energy: -0.05 ± 0.02 eV

Reactant: C=C1CCOC1N
Product: NCC1=COCC1
Barrier: 3.21 ± 0.09 eV
Reaction energy: 0.19 ± 0.02 eV

Reactant: C=C1CCOC1N
Product: C[C@]12CCO[C@H]1N2
Barrier: 3.35 ± 0.02 eV
Reaction energy: 0.49 ± 0.02 eV

Reactant: C=C1CCOC1N
Product: C=CC(=C)C(N)O
Barrier: 3.45 ± 0.02 eV
Reaction energy: 0.36 ± 0.02 eV

Reactant: C=C1CCOC1N
Product: C=CCCOC=N
Barrier: 4.26 ± 0.02 eV
Reaction energy: 0.30 ± 0.02 eV

Reactant: CO[C@](C)(Br)[C@@H](N)CN
Product: C[NH2+]C(CN)C(C)=O.[Br-]
Barrier: 2.66 ± 0.03 eV
Reaction energy: -0.48 ± 0.03 eV

Reactant: CO[C@](C)(Br)[C@@H](N)CN
Product: CBr.CC(=O)C(N)CN
Barrier: 2.78 ± 0.03 eV
Reaction energy: 0.09 ± 0.03 eV

Reactant: CO[C@](C)(Br)[C@@H](N)CN
Product: C=C(Br)C(N)CN.CO
Barrier: 3.23 ± 0.03 eV
Reaction energy: 0.98 ± 0.03 eV

Reactant: CO[C@](C)(Br)[C@@H](N)CN
Product: COC(C)(Br)/C=C/N.N
Barrier: 3.34 ± 0.03 eV
Reaction energy: 0.54 ± 0.03 eV

Reactant: CO[C@](C)(Br)[C@@H](N)CN
Product: Br.C=N.CO/C(C)=C\N
Barrier: 3.36 ± 0.09 eV
Reaction energy: 1.92 ± 0.03 eV

Reactant: CO[C@](C)(Br)[C@@H](N)CN
Product: COC(C)Br.N=CCN
Barrier: 4.52 ± 0.03 eV
Reaction energy: 0.90 ± 0.03 eV

Reactant: C#COC(=O)OC(=N)O
Product: C#COC(=O)O.N#CO
Barrier: 1.39 ± 0.03 eV
Reaction energy: 0.82 ± 0.03 eV

Reactant: C#COC(=O)OC(=N)O
Product: C#COC(=O)OC(N)=O
Barrier: 1.57 ± 0.03 eV
Reaction energy: -0.72 ± 0.03 eV

Reactant: C#COC(=O)OC(=N)O
Product: C=C=O.N#CO.O=C=O
Barrier: 2.02 ± 0.03 eV
Reaction energy: -1.04 ± 0.03 eV

Reactant: C#CNCNS.OCN/C=C\F
Product: OCNCC(F)C=C=NCNS
Barrier: 1.33 ± 0.04 eV
Reaction energy: -1.59 ± 0.04 eV